Calculated barriers (electronic energies, gas phase; closed-shell steps only)

# C=[N+]([O-])[O-]

| product | barrier (kJ/mol) | kind |
|---|---|---|
| [CH]N([O-])O | 211 ± 1 | [1,3] hydrogen shift |
| [CH2-]ON=O | 318 ± 1 | [1,2] shift of a group |

# C=C(C)P1N(C)C1(C)C

| product | barrier (kJ/mol) | kind |
|---|---|---|
| C=C(C)N(C)P=C(C)C | 159 ± 3 |  |
| C=NC(C)(C)P=C(C)C | 218 ± 3 |  |

# O=C=C(S)/C=C1\CO1

| product | barrier (kJ/mol) | kind |
|---|---|---|
| O=C1C(S)=CC12CO2 | 102 ± 2 | ring closure (ring of 4) |
| O=C1C=C(S)C(=O)C1 | 110 ± 9 | [1,5] shift of a group |
| O=CC(=S)/C=C1\CO1 | 213 ± 9 | [1,3] hydrogen shift |
| O=C1S/C1=C/C1CO1 | 250 ± 9 |  |

# FC1CCC=NN1

| product | barrier (kJ/mol) | kind |
|---|---|---|
| C1=NN=CCC1.F | 194 ± 2 | loss of hydrogen fluoride |
| C1=CNN=CC1.F | 198 ± 2 | loss of hydrogen fluoride |
| FC1[CH-]CC=N[NH2+]1 | 345 ± 2 | hydrogen shift |
| F/C=[NH+]/[N-]C1CC1 | 414 ± 9 | [1,4] shift of a group |
| CC/C=N\N=C\F | 499 ± 2 |  |

# CN(C(=N)N)C(N)(C#N)CN

| product | barrier (kJ/mol) | kind |
|---|---|---|
| CNC(N)(C#N)CN.N#CN | 263 ± 3 |  |
| CN1C(=N)NC(=N)C1(N)CN | 265 ± 3 |  |
| C=NC(=N)N.N=C=C(N)CN | 265 ± 3 |  |
| CNC(=N)N.N#C/C(N)=C/N | 307 ± 3 |  |
| CN(C(=N)N)C1(N)CNC1=N | 369 ± 3 |  |

# CC1=NN(O)COC1=S

| product | barrier (kJ/mol) | kind |
|---|---|---|
| CC1=C([S-])OC[N+](=O)N1 | 195 ± 3 | [1,3] hydrogen shift |
| C=O.CC(=C=S)/N=N/O | 224 ± 3 | retro-[4+2] cycloaddition |
| CC1(O)N=NCOC1=S | 230 ± 9 | [1,3] shift of a group |
| C/C(C=S)=N/N(O)C=O | 270 ± 3 |  |
| C=C1N=NCOC1=S.O | 307 ± 3 | loss of water |
| C=C1NN(O)COC1=S | 315 ± 3 | [1,3] hydrogen shift |
| COC(=S)/C(C)=N\N=O | 478 ± 9 |  |

# CO[C@](N)(O)S[C@H](C)PC

| product | barrier (kJ/mol) | kind |
|---|---|---|
| COC(N)=O.CPC(C)S | 106 ± 3 |  |
| COC(=O)SC(C)PC.N | 146 ± 3 | loss of ammonia |
| COC(=N)O.CPC(C)S | 148 ± 3 |  |
| CO.CPC(C)SC(=N)O | 217 ± 3 | loss of methanol |
| COC(=N)SC(C)PC.O | 234 ± 3 | loss of water |

# C=C(N)[C@H]1OCOC[C@H]1C

| product | barrier (kJ/mol) | kind |
|---|---|---|
| CC(=N)[C@H]1OCOC[C@H]1C | 262 ± 3 | [1,3] hydrogen shift |
| [CH-]=C([NH3+])[C@H]1OCOC[C@H]1C | 340 ± 3 | [1,3] hydrogen shift |